Hydrogen transfer between molecules: 25 computed examples (gas phase, electronic energies; relative to the pair in contact; products in contact; from a machine-learned potential)

(barrier, reaction energy; eV)
- O=C=CB(O)O.[NH4+] → N.[O+]#CCB(O)O: 0.52 ± 0.02, 0.44 ± 0.02
- CC#[O+].COCC=C=O → C=C=O.COCC=C=[OH+]: 1.71 ± 0.02, 1.20 ± 0.02
- CN(C)/C=C/CC(=O)O.[NH4+] → C[NH+](C)/C=C/CC(=O)O.N: 0.18 ± 0.03, 0.08 ± 0.03
- CN(C)/C=C/S(C)=O.C[O-] → CN(C)C=C=S(C)[O-].CO: 0.11 ± 0.03, -0.06 ± 0.03
- O=C=CCCO.[CH2-]C#N → CC#N.[O-]C#CCCO: 0.26 ± 0.03, -0.47 ± 0.03
- CC(=O)C/C=C/N(C)C.[F-] → C=C([O-])C/C=C/N(C)C.F: 0.24 ± 0.03, 0.18 ± 0.03
- C=C=O.[NH4+] → CC#[O+].N: 0.25 ± 0.01, 0.18 ± 0.01
- COC=C=O.[CH2-]C#N → CC#N.COC#C[O-]: 0.20 ± 0.02, -0.35 ± 0.02
- CC#[O+].COCC=C=O → C=C=O.COCCC#[O+]: 0.51 ± 0.02, -0.10 ± 0.02
- CS/C=C/N(C)C.C[O-] → CO.CS/[C-]=C/N(C)C: 0.24 ± 0.03, 0.17 ± 0.03
- CN(C)/C=C\c1ccco1.[OH-] → O.[CH2-]N(C)/C=C\c1ccco1: 0.45 ± 0.03, 0.41 ± 0.03
- O=C=C[SiH3].[NH4+] → N.[O+]#CC[SiH3]: 0.27 ± 0.02, 0.18 ± 0.02
- CN(C)/C=C/CC#N.[NH4+] → C[N+](C)=CCCC#N.N: 0.48 ± 0.03, -0.18 ± 0.03
- C=[NH2+].CN(C)/C=C/CO → C=N.C[NH+](C)/C=C/CO: 0.05 ± 0.03, -0.13 ± 0.03
- C=C(C)C=C=O.C=C[O-] → C=C(C)C#C[O-].C=CO: 0.03 ± 0.02, -0.19 ± 0.02
- CN(C)/C=C/CC(=O)O.[N-]=[N+]=[N-] → CN(C)/C=C/CC(=O)[O-].[N-]=[N+]=N: 0.07 ± 0.04, 0.05 ± 0.04
- CC(C)/C=C/N(C)C.[OH-] → O.[CH2-]N(C)/C=C/C(C)C: 0.63 ± 0.03, 0.56 ± 0.03
- COCC=C=O.[C-]#N → C#N.COCC#C[O-]: 0.42 ± 0.02, 0.31 ± 0.02
- CN(C)/C=C\c1ccco1.[OH-] → CN(C)/C=[C-]\c1ccco1.O: 0.53 ± 0.03, 0.30 ± 0.03
- CN(C)/C=C/Cl.[OH-] → O.[CH2-]N(C)/C=C/Cl: 0.50 ± 0.02, 0.45 ± 0.02
- C=C=O.C=[NH2+] → C=N.CC#[O+]: 0.30 ± 0.02, 0.24 ± 0.02
- O=C=Cc1cccs1.[NH4+] → N.O=C=CC1=[S+]CC=C1: 0.50 ± 0.03, 0.12 ± 0.03
- C=CC=C=O.C=[NH2+] → C/C=C/C#[O+].C=N: 0.44 ± 0.02, 0.07 ± 0.02
- CN(C)/C=C/c1ccc([N+](=O)[O-])cc1.[OH-] → C[N+](C)=C=Cc1ccc(N([O-])[O-])cc1.O: 0.25 ± 0.05, 0.12 ± 0.05
- C=C[O-].C[Si](C)(C)C=C=O → C=CO.C[Si](C)(C)C#C[O-]: 0.03 ± 0.03, -0.29 ± 0.03